Loss of hydrogen chloride, calculated barrier (gas phase, no zero-point energy; closed-shell steps only; ±0.7 kcal/mol)

(barrier; kcal/mol)
C=C(C)/C=C/N(C)CCCl>>C=CN(C)/C=C/C(=C)C.Cl  62
CC/C(C)=C(/C)C(F)(P)Cl>>C/C=C(C)\C(C)=C(/F)P.Cl  44
CC(SN)/C(Cl)=N/O>>CC(C#[N+][O-])SN.Cl  40
C=C(OC)C(C)CCl>>C=C(C)C(=C)OC.Cl  61
CC(C)(O)/C(N=O)=C(\O)Cl>>CC(C)(O)C(=C=O)N=O.Cl  48
CCC(=C1CCC1)C(C)Cl>>C=CC(CC)=C1CCC1.Cl  48
CC1=CCCC1(Cl)[SiH2]N>>CC1=CCC=C1[SiH2]N.Cl  40
C=C=C(C)/C(=C/C)CCl>>C=C=C(C)C(=C)C=C.Cl  48